Ring closure (ring of 4): 12 computed examples (electronic energies, gas phase; closed-shell steps only; from a machine-learned potential, ±0.6 kcal/mol)

reaction energy, barrier in kcal/mol
C=C/C(=C/C)CC(=C)C → C=C(C)CC1=CCC1C: 9, 43
C=C(C)/C=C/N(C)CCCl → CC1=CC(N(C)CCCl)C1: 15, 40
C/C=N/C(N)=C(\CC)C(C)=S → CC[C@@]1(C(C)=S)C(N)=N[C@H]1C: 6, 35
CC(=C=S)C1=CCO1 → CC1=C2OCC2C1=S: 24, 35
C=N/C(=C/OCO)CC → CCC1=NCC1OCO: -1, 31
C=C(C#N)/C(=C/C)CN → C=C(C#N)[C-]1C[NH2+]C1C: 59, 65
C=CC1=C(C)C(C)(Br)C1 → C[C@@]1(Br)CC2=CC[C@]21C: 36, 60
C#CC(N)(O)[SiH3] → OC1([SiH3])[C-]=C[NH2+]1: 51, 58
C/C=C(\Cl)C(Cl)=C=O → CC1C(=O)C(Cl)=C1Cl: -6, 22
CCS/C(F)=C(\C)C=O → CCSC1(F)OC=C1C: 24, 48
C=C/N=C\Cl → ClC1CC=N1: 10, 53
O=C=NSC(=C=O)N=O → O=C=NSC1=NOC1=O: -9, 7